Easiest reactions found, calculated (electronic energies, gas phase; products apart; closed-shell steps only; from a machine-learned potential, ±0.7 kcal/mol)

reaction, barrier, reaction energy (kcal/mol)
CCSC(C)/C=C(/C)CC>>C/C=C/C(C)CC.CC=S,42,24
NCN(O)C1CC(=C=O)C1>>N/C=N/C1CC(=C=O)C1.O,61,-33
NCN(O)C1CC(=C=O)C1>>NCN=C1CC(=C=O)C1.O,62,-21
NCN(O)C1CC(=C=O)C1>>NCNO.O=C=C1C=CC1,74,27